Calculated start, saddle point and product (gas phase, no zero-point energy; from a machine-learned potential, ±0.7 kcal/mol)

FC/C=C\[C@H]1C[C@H]1[C@H]1CO1 → FCC/C=C/C/C=C1/CO1

Start (Å)
C 1.71 -0.37 0.17
C 0.53 -1.03 0.81
C 0.39 -0.41 -0.57
C -0.36 0.85 -0.74
C -1.18 1.16 -1.75
C -0.11 -0.41 2.00
C 0.67 -0.09 3.19
O 0.24 0.94 2.30
C -1.54 0.28 -2.89
F -1.28 0.93 -4.09
H 2.51 -1.00 -0.21
H 2.01 0.58 0.57
H 0.52 -2.11 0.82
H 0.33 -1.12 -1.38
H -0.21 1.59 0.04
H -1.65 2.13 -1.76
H -1.17 -0.61 2.12
H 0.19 -0.07 4.16
H 1.73 -0.29 3.18
H -0.99 -0.66 -2.89
H -2.61 0.05 -2.89

Saddle point (Å), 59.8 kcal/mol above the start
C 2.17 -0.03 -0.36
C 1.19 -0.79 0.50
C 1.03 0.11 -1.30
C 0.13 1.14 -1.08
C -1.22 0.84 -0.76
C 0.21 -0.20 1.30
C -0.21 -0.22 2.68
O 0.37 0.97 2.07
C -1.91 -0.34 -1.38
F -2.09 -0.16 -2.74
H 3.02 -0.63 -0.69
H 2.49 0.91 0.09
H 1.08 -1.85 0.30
H 0.74 -0.76 -1.87
H 0.52 2.04 -0.62
H -1.87 1.67 -0.52
H -0.86 0.23 0.41
H -1.26 -0.13 2.92
H 0.42 -0.68 3.43
H -1.33 -1.26 -1.25
H -2.90 -0.48 -0.94

Product (Å), 2.1 kcal/mol from the start
C 1.52 0.11 -0.07
C 1.54 -1.00 0.95
C 0.24 0.14 -0.85
C -0.58 1.19 -0.89
C -1.88 1.28 -1.63
C 1.54 -0.77 2.24
C 1.55 -1.08 3.64
O 1.54 0.30 3.09
C -2.36 -0.01 -2.26
F -1.54 -0.36 -3.32
H 2.36 -0.03 -0.76
H 1.66 1.07 0.43
H 1.54 -2.03 0.61
H -0.01 -0.76 -1.41
H -0.30 2.08 -0.33
H -1.82 2.05 -2.40
H -2.67 1.61 -0.94
H 0.64 -1.35 4.15
H 2.48 -1.34 4.13
H -2.35 -0.83 -1.55
H -3.37 0.11 -2.66

Changing bonds at start, saddle and product (Å; atoms numbered as listed): C2–C3 1.52, 2.01, 2.49; C6–H17 1.09, 1.45, 5.79; C5–H17 4.26, 1.37, 1.09